Loss of ethylene, calculated reaction energy and barrier (gas phase, no zero-point energy; products apart; closed-shell steps only)

(reaction energy, barrier; kcal/mol)
CC/N=C(\C)SC | C=C.CSC(C)=N | 20.7 ± 0.5 | 71.2 ± 0.5
CCN(C)/C(N)=C/N | C/N=C(/N)CN.C=C | 14.4 ± 0.6 | 52.7 ± 0.6
C/C=C/C1(CC)CC[SiH2]O1 | C=C.CC/C=C1\CC[SiH2]O1 | 27.6 ± 0.7 | 62.3 ± 0.7
CCOC(=O)[SiH2]/C(Cl)=N/O | C=C.O=C(O)[SiH2]/C(Cl)=N/O | 19.2 ± 0.7 | 54.9 ± 0.7
CCC=C=C(Cl)N(O)C#N | C#CC(Cl)N(O)C#N.C=C | 31.1 ± 0.7 | 60.2 ± 0.7
CCOCN(C#N)CC | C=C.CCOCN=C=N | 27.4 ± 0.6 | 61.5 ± 0.6
CCC/C(F)=C(/C)Cl | C=C.C=C(F)C(C)Cl | 28.0 ± 0.6 | 62.0 ± 0.6
CCC(=O)C(=O)/N=C1\CC1C | C=C.CC1C/C1=N\C(=O)C=O | 34.4 ± 0.8 | 79.7 ± 0.8
C#C[C@@]1(CC)[C@H](C)CP1S | C=C.C=C=C1C(C)CP1S | 25.4 ± 0.7 | 61.9 ± 0.7
CNCCP | C=C.CNP | 17.0 ± 0.4 | 59.0 ± 0.4
C=C(C)S/C(Cl)=N\C(=S)CC | C=C.C=C(C)SC(Cl)N=C=S | 21.7 ± 0.8 | 56.0 ± 0.8
CCOC(=N)C(=O)C=O | C=C.NC(=O)C(=O)C=O | 6.5 ± 0.6 | 51.1 ± 0.6